Hydrogen transfer between molecules: 4 computed examples (gas phase, no zero-point energy; relative to separate molecules; products in contact; machine-learned potential)

barrier, reaction energy in kcal/mol
CN1CC=CS1.N=C=C(S)C=O → C[NH+]1CC=CS1.N#C/C(S)=C\[O-]: -6.4 ± 0.8, -13.5 ± 0.8
CC(O)OP.CNN=C=N → C/[NH+]=N\C=N.CC(O)O[PH-]: 37.2 ± 2.1, 22.3 ± 2.1
CCOC(=S)S.FC1=C2CN2S1 → CCOC(=S)[S-].FC1=[S+]N2CC12: 3.0 ± 0.8, -0.2 ± 0.8
CB(CBr)NS.CCN=C=S → CB(CBr)[NH+]=S.CC/N=C\[S-]: 50.7 ± 2.1, 49.2 ± 2.1